Easiest calculated reactions found for COC(=O)CCC(=O)O, by partner (gas phase, electronic energies; reactants and products apart)

hydrogen chloride: COC(O)(Cl)CCC(=O)O, barrier 23.5 ± 0.7 kcal/mol, ΔE 3.4 ± 0.7 kcal/mol
hydroxylamine: COC(=O)CCC(O)(O)NO, barrier 32.4 ± 0.8 kcal/mol, ΔE -0.1 ± 0.8 kcal/mol
2-methoxybutadiene: COC(=O)CCC1(O)CC=C(OC)CO1, barrier 45.9 ± 0.6 kcal/mol, ΔE -8.0 ± 0.6 kcal/mol
dimethylamine: COC(=O)CCC(=O)N(C)C.O, barrier 37.3 ± 0.8 kcal/mol, ΔE -4.7 ± 0.8 kcal/mol
cyclopentadiene: COC(=O)[C@@H](CC(=O)O)[C@@H]1C=CCC1, barrier 53.8 ± 2.1 kcal/mol, ΔE -17.6 ± 0.6 kcal/mol
isoprene: C=CC(C)(C)O/C(=C\CC(=O)O)OC, barrier 46.7 ± 0.6 kcal/mol, ΔE 18.4 ± 0.6 kcal/mol